Isomers, calculated energies in kcal/mol (electronic energies, gas phase; best shapes found)

isomer,energy
CO[C@H]1C[C@H](C)CO1,0.0
CO[C@H]1C[C@@H](C)CO1,0.2 ± 0.3
C=CCC(OC)OC,23.4 ± 0.3
C=CC(COC)OC,30.6 ± 0.3

isomer,energy
C=CCC(CCC#N)(OC)OC,0.0
C=CC(CCCC#N)(OC)OC,5.4 ± 0.8
COC1(OC)CC=C=NC(C)C1,28.3 ± 0.9

isomer,energy
C[Si](O)(S)NCCCO,0.0
CN[Si](O)(S)CCCO,4.0 ± 0.6
C[Si](S)(CCCO)NO,71.5 ± 0.6

isomer,energy
C=C/C=C/C(=C)OC,0.0
C=C(OC)C1C=CC1,14.9 ± 0.3
CO[C@]12C[C@@H]3C[C@H]1[C@@H]32,32.2 ± 0.3
CO[C@]1(C)[C@H]2C=C[C@H]21,36.5 ± 0.3

isomer,energy
CC(=S)CC(O)C(C)C,0.0
C=C(S)CC(O)C(C)C,4.0 ± 0.6
CC(C)[C@H]1C[C@@](C)(S)O1,7.9 ± 0.6

isomer,energy
COC(CCC#N)OC,0.0
COC(CC=C=N)OC,27.7 ± 0.6
COC(OC)C1CC1=N,39.7 ± 0.6

isomer,energy
COC(CC(F)(F)F)(OC)C(=O)O,0.0
COC(CC(O)(F)F)(OC)C(=O)F,1.9 ± 0.9
COC1(CC(F)(F)F)OCC1(O)O,15.0 ± 0.9

isomer,energy
COC(CC(C)=O)(OC)OC(F)(F)F,0.0
COC(COC(F)(F)F)(OC)C(C)=O,11.3 ± 1.0
C=C(O)C(COC(F)(F)F)(OC)OC,19.6 ± 1.0

isomer,energy
N#CC(=O)SCC1CNC1,0.0
O=NC#CSCC1CNC1,90.2 ± 0.7
CN1CC1CSC#CN=O,96.7 ± 0.7

isomer,energy
COC(F)(CBr)OC,0.0
COC(Br)(CF)OC,8.8 ± 0.6
COC(OC)C(F)Br,14.8 ± 0.6